Loss of ethanol, calculated (electronic energies, gas phase; products apart; closed-shell steps only)

(reaction energy, barrier; kcal/mol)
CCOC(C)(N)OC | C=C(N)OC.CCO | 21 ± 1 | 53 ± 1
CCOC(C)(N)OC | CCO.COC(C)=N | 8 ± 1 | 47 ± 1
CCOC(O)/C=N/C | C/N=C/C=O.CCO | 15 ± 1 | 47 ± 1
CCOC(C=N)(CN)N=O | CCO.N=C/C(=C/N)N=O | 0 ± 1 | 71 ± 2
CCOC(C=N)(CN)N=O | CCO.N=C=C(CN)N=O | 17 ± 1 | 70 ± 1
CCOOC(CF)SC | CCO.CSC(=O)CF | -59 ± 1 | 42 ± 2